Calculated reactions (gas phase, no zero-point energy; from a machine-learned potential, ±0.03 eV)

reactant: CC1(C)O[C@H](Cl)P[C@@H]1O
product: CC1(C)C=PC(Cl)O1.O
barrier: 2.38 eV

reactant: CC1(C)O[C@H](Cl)P[C@@H]1O
product: CC(C)(O)C(O)/P=C/Cl
barrier: 2.73 eV

reactant: CC1(C)O[C@H](Cl)P[C@@H]1O
product: CC(C)(C=O)OC(P)Cl
barrier: 3.51 eV